Calculated barriers for different R in [R]C=CC=N ([1,3] hydrogen shift) (electronic energies, gas phase; closed-shell steps only; lowest routes found; ±0.019 eV)

R = aminomethyl: N=C/C=C/CN → NC=C=CCN

barrier, eV
N=C/C=C/C(F)(F)F → NC=C=CC(F)(F)F: 2.97
C#C/C=C/C=N → C#CC=C=CN: 3.02
N=C/C=C/[SiH3] → NC=C=C[SiH3]: 3.03
CC(C)(C)/C=C/C=N → CC(C)(C)C=C=CN: 3.04
N=C/C=C/CN → NC=C=CCN: 3.05
CC(C)/C=C/C=N → CC(C)C=C=CN: 3.06
CC/C=C/C=N → CCC=C=CN: 3.06
C=CC=N → C=C=CN: 3.08
N=C/C=C/B(O)O → NC=C=CB(O)O: 3.15